[1,4] shift of a group, calculated reaction energy and barrier (gas phase, electronic energies; closed-shell steps only; machine-learned potential, ±0.6 kcal/mol)

reaction energy, barrier in kcal/mol
NC(=O)/C=[O+]\CC(F)F>>[NH2+]=C(C=O)OCC(F)F  -17.9  29.5
CC1=C[C]OC1(O)CN>>Cc1cc(O)oc1CN  -48.4  69.3
C=C(C)C(=[NH2+])C(=O)[O-]>>C=C=C(N)C(=O)OC  14.5  84.3
C=C=NC(C)C(C)(C)C>>CCC#[N+][CH-]C(C)(C)C  21.1  92.6
S=C=C1CNC(OCS)C1>>[S-]/C(OCS)=C1/CC=[NH+]C1  16.6  55.2